Calculated reactions, lowest barriers found (gas phase, no zero-point energy; relative to separate molecules; products apart, ions in contact; closed-shell steps only; machine-learned potential)

{"reactant": "C#COCCC=C", "reactions_kj_mol": [{"product": "C=C=O.C=CC=C", "reaction_energy": -88, "barrier": 135, "error": 1, "type": "loss of ketene"}, {"product": "[C]1OCC[C@H]2C[C@@H]12", "reaction_energy": 27, "barrier": 162, "error": 1}, {"product": "O=C=CCC1CC1", "reaction_energy": -143, "barrier": 218, "error": 2}, {"product": "C=CCCC=C=O", "reaction_energy": -167, "barrier": 269, "error": 1, "type": "[1,3] shift of a group"}, {"product": "C=C1CCOC1=C", "reaction_energy": -192, "barrier": 304, "error": 1}]}


{"reactant": "NC1CCC1=C=C=S", "reactions_kj_mol": [{"product": "C=C.NC=C=C=C=S", "reaction_energy": 124, "barrier": 184, "error": 2, "type": "retro-[2+2] cycloaddition"}, {"product": "N=CCCC#CC=S", "reaction_energy": -18, "barrier": 193, "error": 2}, {"product": "N=CC1(C=C=S)CC1", "reaction_energy": -38, "barrier": 217, "error": 3}, {"product": "SC1=C=C2CCC2N1", "reaction_energy": 102, "barrier": 299, "error": 2}, {"product": "CCC(=C=C=S)C=N", "reaction_energy": -46, "barrier": 377, "error": 2}]}


{"reactant": "ClC1(Cl)CC=CON1Br", "reactions_kj_mol": [{"product": "O=CC1CC(Cl)(Cl)N1Br", "reaction_energy": -110, "barrier": 112, "error": 9, "type": "[1,3] shift of a group"}]}


{"reactant": "CNC(C)C(C)(C)[SiH3]", "reactions_kj_mol": [{"product": "C.C/N=C/C(C)(C)[SiH3]", "reaction_energy": 45, "barrier": 348, "error": 9, "type": "loss of methane"}, {"product": "C.C=C([SiH3])C(C)NC", "reaction_energy": 75, "barrier": 363, "error": 9, "type": "loss of methane"}, {"product": "C/C=N\\C.CC(C)[SiH3]", "reaction_energy": 77, "barrier": 417, "error": 2}, {"product": "C/C=N/C.CC(C)[SiH3]", "reaction_energy": 62, "barrier": 420, "error": 2}]}


{"reactant": "CC[C@H](N)[C@@H](CC)N=N", "reactions_kj_mol": [{"product": "CC/C=N/N.CCC=N", "reaction_energy": 51, "barrier": 189, "error": 3}, {"product": "C/C=C\\N.CC/C=N/N", "reaction_energy": 59, "barrier": 218, "error": 3}, {"product": "C=C.CCC(N)/C=N/N", "reaction_energy": 85, "barrier": 234, "error": 3, "type": "loss of ethylene"}, {"product": "C/C=C\\C(CC)N=N.N", "reaction_energy": 55, "barrier": 335, "error": 3, "type": "loss of ammonia"}]}


{"reactant": "COC(CN)=C(N)N", "reactions_kj_mol": [{"product": "C=C(OC)C(=N)N.N", "reaction_energy": 1, "barrier": 147, "error": 2, "type": "loss of ammonia"}, {"product": "CO/C(=C\\N)C(=N)N.[H][H]", "reaction_energy": 74, "barrier": 226, "error": 2, "type": "loss of hydrogen"}, {"product": "CO/C(CN)=C(\\[NH-])[NH3+]", "reaction_energy": 164, "barrier": 227, "error": 2, "type": "[1,3] hydrogen shift"}, {"product": "CO.NC=C=C(N)N", "reaction_energy": 115, "barrier": 346, "error": 2, "type": "loss of methanol"}]}


{"reactant": "CC/C=C(/CC)C(C)=N", "reactions_kj_mol": [{"product": "C/C=C/C(CC)=C(/C)N", "reaction_energy": 2, "barrier": 132, "error": 3, "type": "[1,5] hydrogen shift"}, {"product": "CC/C(=C(\\C)N)C1CC1", "reaction_energy": 46, "barrier": 252, "error": 9}, {"product": "C=C(N)/C(=C\\CC)CC", "reaction_energy": 17, "barrier": 274, "error": 3, "type": "[1,3] hydrogen shift"}, {"product": "CCCC1(CC)CC1=N", "reaction_energy": 95, "barrier": 313, "error": 9}, {"product": "C=C/C(CC)=C(/C)NC", "reaction_energy": 48, "barrier": 317, "error": 3, "type": "[1,5] shift of a group"}, {"product": "CC#N.CC/C=C/CC", "reaction_energy": 28, "barrier": 412, "error": 3}, {"product": "C.CC/C=C(\\C#N)CC", "reaction_energy": 4, "barrier": 415, "error": 3, "type": "loss of methane"}]}


{"reactant": "CSC(C#N)C=S(C)(=O)[O-]", "reactions_kj_mol": [{"product": "CS/C=C\\S(C)(=O)=O.[C-]#N", "reaction_energy": 43, "barrier": 96, "error": 3, "type": "dissociation"}]}


{"reactant": "CCCC(=O)CNCO", "reactions_kj_mol": [{"product": "C=O.CCCC(=O)CN", "reaction_energy": 74, "barrier": 175, "error": 3, "type": "loss of formaldehyde"}, {"product": "CCCC1(O)CNCO1", "reaction_energy": -18, "barrier": 177, "error": 3}, {"product": "C=NCC(=O)CCC.O", "reaction_energy": 56, "barrier": 258, "error": 3, "type": "loss of water"}, {"product": "CCC/C(O)=C\\NCO", "reaction_energy": 53, "barrier": 289, "error": 3, "type": "[1,3] hydrogen shift"}, {"product": "C=NCO.CCCC=O", "reaction_energy": 119, "barrier": 365, "error": 3}]}


{"reactant": "CCN1CC[SiH2]1", "reactions_kj_mol": [{"product": "C=C.CCN=[SiH2]", "reaction_energy": 200, "barrier": 258, "error": 2, "type": "retro-[2+2] cycloaddition"}, {"product": "C/C=N/CC[SiH3]", "reaction_energy": 50, "barrier": 272, "error": 2}, {"product": "C1C[SiH2]N1.C=C", "reaction_energy": 92, "barrier": 318, "error": 2, "type": "loss of ethylene"}, {"product": "C=NCC[SiH2]C", "reaction_energy": 28, "barrier": 348, "error": 2}]}


{"reactant": "CO/C(Br)=C\\N.N#COC1CO1", "reactions_kj_mol": [{"product": "CO[C@](Br)(C=N)C(=N)O[C@@H]1CO1", "reaction_energy": -126, "barrier": 109, "error": 4, "type": "addition"}, {"product": "CO/C(Br)=C\\NC(=N)OC1CO1", "reaction_energy": -134, "barrier": 180, "error": 4, "type": "addition"}]}


{"reactant": "C[C@H](O)[C@@](C)(O)S", "reactions_kj_mol": [{"product": "CC(=S)C(C)O.O", "reaction_energy": 47, "barrier": 165, "error": 2, "type": "loss of water"}, {"product": "CC(=O)C(C)O.S", "reaction_energy": 35, "barrier": 189, "error": 2, "type": "loss of hydrogen sulfide"}, {"product": "C=C(S)C(C)O.O", "reaction_energy": 70, "barrier": 311, "error": 2, "type": "loss of water"}]}